Isomers by computed energy, kcal/mol (electronic energies, gas phase; best shapes found; ±0.5 kcal/mol)

isomer,energy
C[NH+]1CCOCC1,0.0
COCC=[N+](C)C,16.1
C=[N+](C)CCOC,16.2
C=NCC[O+](C)C,47.5